Retro-[2+2] cycloaddition: 6 computed examples (gas phase, electronic energies; products apart; closed-shell steps only; machine-learned potential)

(barrier, reaction energy; kcal/mol)
- CSCN1CCC1Cl → C=CCl.C=NCSC: 64.0 ± 2.1, +21.5 ± 0.6
- CC=C=C=C(C)C1(Cl)OCS1 → C=O.CC=C=C=C(C)C(=S)Cl: 41.7 ± 0.8, +4.8 ± 0.8
- N[C@@H]1CS[C@@H]1O → C=CN.OC=S: 61.1 ± 2.0, +13.4 ± 0.4
- NC#CC1(F)CCO1 → C=C(F)C#CN.C=O: 60.5 ± 2.1, +16.0 ± 0.6
- CSCN1CCC1Cl → C=C.CSC/N=C\Cl: 66.0 ± 2.1, +16.4 ± 0.6
- CC1=C(C(C)Br)CC1 → C=C.CC#CC(C)Br: 81.9 ± 2.1, +34.5 ± 0.6